Lowest calculated barriers found (electronic energies, gas phase; products apart; closed-shell steps only; from a machine-learned potential)

# CC1=NCOP1F
→ C=NC(C)(F)P=O: activation energy 52 ± 1 kcal/mol   energy change +44 ± 1 kcal/mol
→ Cc1ncop1.F: activation energy 73 ± 1 kcal/mol   energy change +25 ± 1 kcal/mol
→ C=C1NCOP1F: activation energy 78 ± 1 kcal/mol   energy change +11 ± 1 kcal/mol
→ C=C1N=COP1F.[H][H]: activation energy 94 ± 1 kcal/mol   energy change +33 ± 1 kcal/mol

# Cc1ccc(CC(F)=S)cc1
→ Cc1ccc(C=C=S)cc1.F: activation energy 62 ± 1 kcal/mol   energy change +17 ± 1 kcal/mol
→ CC1=C[C@H]2C3=C[C@@H]1S[C@]2(F)C3: activation energy 74 ± 1 kcal/mol   energy change +64 ± 1 kcal/mol
→ CC1=CC/C(=C\C(F)=S)C=C1: activation energy 86 ± 1 kcal/mol   energy change +23 ± 1 kcal/mol
→ FC(=S)CC1=C[C@H]2C[C@H]2C=C1: activation energy 87 ± 2 kcal/mol   energy change +37 ± 1 kcal/mol
→ C=C1C=CC(CC(F)=S)C=C1: activation energy 98 ± 1 kcal/mol   energy change +29 ± 1 kcal/mol

# C[C@H]1C2=C1[C@](C)(N)[C@@H]2Cl
→ C/C(N)=C1\C(=C\Cl)C1C: activation energy 19 ± 1 kcal/mol   energy change -53 ± 1 kcal/mol

# CCC(O)(Cl)C(P)=S
→ CCC(=O)C(P)=S.Cl: activation energy 36 ± 1 kcal/mol   energy change +10 ± 1 kcal/mol
→ CCC(O)(Cl)C(=P)S: activation energy 40 ± 1 kcal/mol   energy change +4 ± 1 kcal/mol
→ C=C.O/C(Cl)=C(\P)S: activation energy 56 ± 1 kcal/mol   energy change +33 ± 1 kcal/mol
→ C/C=C(\Cl)C(P)=S.O: activation energy 79 ± 1 kcal/mol   energy change +16 ± 1 kcal/mol
→ CC.O=C(Cl)C(P)=S: activation energy 95 ± 1 kcal/mol   energy change +15 ± 1 kcal/mol

# C=NC(=S)COC
→ COCC1=NCS1: activation energy 23 ± 1 kcal/mol   energy change -2 ± 1 kcal/mol
→ C=NC(=C)S.C=O: activation energy 47 ± 1 kcal/mol   energy change +14 ± 1 kcal/mol
→ C/N=C1/SC1OC: activation energy 48 ± 1 kcal/mol   energy change +6 ± 1 kcal/mol
→ [CH]/N=C(\S)COC: activation energy 53 ± 1 kcal/mol   energy change +32 ± 1 kcal/mol
→ C#N.COCC=S: activation energy 78 ± 1 kcal/mol   energy change +11 ± 1 kcal/mol

# CO/C(=C(/C)Cl)C(C)C
→ C.C=C(Cl)/C(=C/C)OC: activation energy 79 ± 2 kcal/mol   energy change +18 ± 1 kcal/mol
→ C/C(Cl)=C\C(C)C.C=O: activation energy 79 ± 2 kcal/mol   energy change +9 ± 1 kcal/mol
→ CC(C)=C=C(C)Cl.CO: activation energy 80 ± 1 kcal/mol   energy change +26 ± 1 kcal/mol

# CCC1=NOP(O)C1
→ CC/C(CP=O)=N/O: activation energy 40 ± 1 kcal/mol   energy change +26 ± 1 kcal/mol
→ C=C(CC)NOP=O: activation energy 48 ± 1 kcal/mol   energy change +15 ± 1 kcal/mol
→ CCc1cpon1.O: activation energy 53 ± 1 kcal/mol   energy change +20 ± 1 kcal/mol
→ CCC(CP=O)N=O: activation energy 57 ± 1 kcal/mol   energy change +45 ± 1 kcal/mol
→ CC/C(C)=N/OP=O: activation energy 64 ± 1 kcal/mol   energy change +3 ± 1 kcal/mol

# C/C=C1/CNCS/C1=C\F
→ C=NCC(=C/C)/C(S)=C/F: activation energy 44 ± 1 kcal/mol   energy change +16 ± 1 kcal/mol
→ C=NC/C(=C/C)C(=S)CF: activation energy 49 ± 1 kcal/mol   energy change +15 ± 1 kcal/mol